Calculated reactions (electronic energies, gas phase; products apart; ±0.4 kcal/mol)

ClC/[CH:1]=C/[CH2:2][CH2:3]C=[CH2:4]>>ClC[CH:1](C=[CH2:2])[CH2:4]C=[CH2:3]
broken C2-C3; formed C1-C4
barrier 36.5 kcal/mol, ΔE = 0.0 kcal/mol

C=CC[CH2:1]/C=C/[CH2:2][Cl:3]>>C=CC/[CH:1]=C\C=[CH2:2].[ClH:3]
broken C1-H4, C2-Cl3; formed Cl3-H4
barrier 56.2 kcal/mol, ΔE = 15.4 kcal/mol

ClC/[CH:1]=[CH:2]/C[CH2:3]C=[CH2:4]>>ClC[CH:1]1[CH2:2]C[CH:3]=C[CH2:4]1
broken C3-H5; formed C1-C4, C2-H5
barrier 68.0 kcal/mol, ΔE = -23.4 kcal/mol

C=[CH:4][CH2:3][CH2:2]/C=[CH:1]/CCl>>C=[C:4]=[CH2:3].ClC[CH2:1]C=[CH2:2]
broken C2-C3, C4-H5; formed C1-H5
barrier 71.6 kcal/mol, ΔE = 35.4 kcal/mol

C=CCC(=[O:1])[NH2:2]>>C=CCC([OH:1])=[NH:2]
broken N2-H3; formed O1-H3
barrier 45.9 kcal/mol, ΔE = 11.1 kcal/mol

O=[C:3]([CH2:2]C=[CH2:1])[NH2:4]>>C([CH3:1])=[CH2:2].O=[C:3]=[NH:4]
broken C2-C3, N4-H5; formed C1-H5
barrier 58.2 kcal/mol, ΔE = 15.5 kcal/mol

C=C[CH2:1]C(N)=[O:2]>>C=C/[CH:1]=C(\N)[OH:2]
broken C1-H3; formed O2-H3
barrier 62.5 kcal/mol, ΔE = 18.5 kcal/mol

N[C:1](C[CH:3]=[CH2:4])=[O:2]>>N[C@:1]12C[C@H:3]1[CH2:4][O:2]2
formed C1-C3, O2-C4
barrier 69.7 kcal/mol, ΔE = 47.9 kcal/mol

NC([CH2:3][CH:2]=[CH2:1])=[O:4]>>NC(=[CH2:3])[OH:4].[CH:1]#[CH:2]
broken C1-H5, C2-C3; formed O4-H5
barrier 81.5 kcal/mol, ΔE = 61.4 kcal/mol

O=C(C[CH:2]=[CH2:1])[NH2:3]>>O=C1C[CH2:2][CH2:1][NH:3]1
broken N3-H4; formed C1-N3, C2-H4
barrier 83.1 kcal/mol, ΔE = -12.9 kcal/mol